Computed reactions and their energies (gas phase, no zero-point energy; reactants and products apart; ±0.9 kcal/mol)

CC1CC/C(=N/[CH2:1][O:2]P)[NH:3]S1>>CC1CCC(N=[CH2:1])=[N:3]S1.P[OH:2]
broken C1–O2, N3–H4; formed O2–H4
reaction energy 15.0 kcal/mol

---

C1=[C:3]=[CH:4]OCO1.Nc1n[cH:2]cn[cH:1]1>>NC1=N[C@@H:2]2C=N[C@H:1]1[C:3]1=COCO[C@H:4]21
formed C1–C3, C2–C4
reaction energy -55.8 kcal/mol

C1=CO[CH2:3]OC=1.Nc1n[cH:2]cn[cH:1]1>>NC1=N[CH:2]([CH:3]2OC=C=CO2)C=N[CH2:1]1
broken C3–H4; formed C1–H4, C2–C3
reaction energy -2.3 kcal/mol

C1=CO[CH2:3]OC=1.N[c:1]1cn[cH:2]cn1>>N[C@H:1]1C=N[C@H:2]([CH:3]2OC=C=CO2)C=N1
broken C3–H4; formed C1–H4, C2–C3
reaction energy 11.4 kcal/mol